Calculated reactions (gas phase, no zero-point energy; machine-learned potential)

reaction, barrier (eV)
C[C@H]1NC[C@H](C=N)[C@@H]1Cl -> CC1=CC(C=N)CN1.Cl | 2.36 ± 0.03
C[C@H]1NC[C@H](C=N)[C@@H]1Cl -> C[C@H]1NCC[C@@H]1Cl.[C-]#[NH+] | 3.60 ± 0.03
C[C@H]1NC[C@H](C=N)[C@@H]1Cl -> C.N=C[C@H]1CN=C[C@H]1Cl | 3.69 ± 0.09
C[C@H]1NC[C@H](C=N)[C@@H]1Cl -> C#N.C[C@H]1NCC[C@@H]1Cl | 4.53 ± 0.09
C[C@H]1NC[C@H](C=N)[C@@H]1Cl -> C/C=N\CC(C=N)CCl | 4.64 ± 0.03